Substituent effects on [R]C1=CC(=O)OC1=O with vinyl alcohol (addition), computed (electronic energies, gas phase; relative to separate molecules; lowest routes found; machine-learned potential)

R = vinyl: C=CC1=CC(=O)OC1=O.C=CO → C=CC1=CC(=O)OC1(O)CC=O

barrier, reaction energy (kcal/mol)
methylsulfonyl: 12.0 ± 1.0, -23.7 ± 1.0
silyl: 18.8 ± 0.8, -16.3 ± 0.8
vinyl: 18.9 ± 0.5, -16.0 ± 0.5
chloromethyl: 19.0 ± 0.8, -16.8 ± 0.8
fluoromethyl: 19.1 ± 0.8, -16.7 ± 0.8
dihydroxyboryl: 21.3 ± 0.9, -11.1 ± 0.9